Calculated start, saddle point and product (electronic energies, gas phase; ±3 kJ/mol)

CC[C@@](C)(Cl)[C@H](O)C#N → C/C=C(/C)C(O)C#N.Cl (loss of hydrogen chloride)

19
reactant, positions in Å
C 1.701 -1.077 -0.903
C 0.192 -0.876 -0.940
C -0.440 -0.285 0.317
C -1.928 -0.068 0.132
Cl -0.214 -1.453 1.689
C 0.271 0.998 0.791
O -0.317 1.569 1.933
C 0.224 2.006 -0.279
N 0.201 2.749 -1.165
H 2.023 -1.617 -1.790
H 1.998 -1.659 -0.032
H 2.237 -0.129 -0.890
H -0.307 -1.827 -1.128
H -0.072 -0.211 -1.766
H -2.087 0.652 -0.672
H -2.384 0.316 1.038
H -2.406 -1.006 -0.142
H 1.323 0.761 0.969
H -0.280 0.899 2.625

19
transition state, 207 kJ/mol above the reactant
C 1.617 -0.844 -1.254
C 0.135 -0.875 -0.959
C -0.488 0.004 -0.055
C -1.950 0.186 -0.047
Cl -0.363 -1.872 1.937
C 0.340 0.848 0.894
O -0.294 1.142 2.090
C 0.584 2.096 0.143
N 0.771 3.024 -0.522
H 1.872 -1.676 -1.903
H 2.210 -0.943 -0.346
H 1.897 0.082 -1.756
H -0.057 -1.608 -0.029
H -0.518 -1.234 -1.749
H -2.130 1.098 -0.630
H -2.328 0.341 0.956
H -2.453 -0.643 -0.537
H 1.301 0.354 1.043
H -0.407 0.264 2.509

19
product, 73 kJ/mol relative to the reactant
C 1.571 -1.107 -1.142
C 0.100 -0.800 -1.056
C -0.480 0.120 -0.272
C -1.953 0.391 -0.286
Cl 0.065 -2.222 2.236
C 0.341 0.991 0.659
O -0.236 1.132 1.942
C 0.444 2.342 0.079
N 0.537 3.375 -0.431
H 1.732 -2.029 -1.694
H 2.026 -1.230 -0.160
H 2.112 -0.314 -1.660
H -0.187 -1.847 1.030
H -0.551 -1.355 -1.724
H -2.144 1.429 -0.563
H -2.388 0.241 0.702
H -2.456 -0.258 -0.998
H 1.359 0.603 0.734
H -0.153 0.283 2.388

Bond lengths, start to saddle to product (Å; atoms in order): C2–H13 1.09, 1.20, 2.35; C3–Cl5 1.82, 2.74, 3.47; Cl5–H13 2.84, 2.01, 1.29


C=C1[C@@H]2CP(C)C[C@@H](C)N12 → C=CC1=NC(C)CP(C)C1

24
reactant, positions in Å
C 1.864 1.960 -0.240
C 1.609 0.661 -0.163
C 1.450 -0.654 -0.755
C 0.439 -0.958 -1.840
P -1.360 -0.758 -1.451
C -1.577 1.068 -1.509
C -1.263 -1.074 0.362
C -0.308 -0.198 1.160
C -0.314 -0.573 2.632
N 1.076 -0.307 0.665
H 1.663 2.615 0.597
H 2.292 2.379 -1.137
H 2.315 -1.308 -0.766
H 0.555 -2.005 -2.125
H 0.655 -0.371 -2.735
H -0.824 1.630 -0.962
H -1.550 1.375 -2.553
H -2.566 1.308 -1.120
H -2.269 -0.975 0.774
H -0.981 -2.125 0.482
H -0.622 0.845 1.065
H 0.005 -1.608 2.756
H -1.316 -0.463 3.051
H 0.371 0.064 3.190

24
transition state, 263 kJ/mol above the reactant
C 3.055 1.662 -1.014
C 1.837 1.154 -1.058
C 0.992 0.053 -0.457
C 0.321 -0.823 -1.504
P -1.517 -0.705 -1.424
C -1.730 1.122 -1.389
C -1.558 -1.115 0.370
C -0.708 -0.222 1.274
C -0.535 -0.864 2.646
N 0.604 0.199 0.812
H 3.887 1.243 -0.459
H 3.244 2.576 -1.562
H 2.132 -0.183 -0.379
H 0.559 -1.873 -1.325
H 0.681 -0.560 -2.498
H -1.020 1.633 -0.739
H -1.618 1.508 -2.402
H -2.744 1.348 -1.056
H -2.590 -1.101 0.725
H -1.220 -2.155 0.439
H -1.265 0.713 1.426
H 0.023 -1.796 2.554
H -1.505 -1.084 3.092
H 0.018 -0.198 3.305

24
product, -118 kJ/mol relative to the reactant
C 3.209 1.037 0.125
C 2.491 0.194 -0.619
C 1.056 -0.109 -0.383
C 0.403 -0.908 -1.494
P -1.434 -0.873 -1.549
C -1.691 0.925 -1.844
C -1.627 -0.972 0.277
C -0.865 0.088 1.063
C -0.894 -0.226 2.554
N 0.526 0.316 0.696
H 4.248 1.227 -0.097
H 2.755 1.544 0.964
H 2.950 -0.305 -1.465
H 0.721 -1.951 -1.410
H 0.794 -0.557 -2.451
H -1.031 1.561 -1.255
H -1.524 1.128 -2.902
H -2.727 1.179 -1.618
H -2.687 -0.929 0.535
H -1.276 -1.969 0.562
H -1.364 1.053 0.922
H -0.369 -1.163 2.747
H -1.921 -0.327 2.907
H -0.400 0.563 3.116

Changing bonds at start, saddle and product (Å; atoms numbered as listed): C2–N10 1.38, 2.43, 2.37; C3–H13 1.08, 1.17, 2.19; C2–H13 2.18, 1.53, 1.08


CSC#CN(C)O → CN=C=C(O)SC ([1,3] shift of a group)

14
reactant, positions in Å
C -0.634 -1.094 -3.076
S 0.925 -0.432 -2.440
C 0.542 -0.200 -0.829
C 0.307 -0.019 0.349
N -0.028 0.185 1.638
C 0.272 1.513 2.158
O 0.625 -0.774 2.489
H -1.432 -0.372 -2.936
H -0.481 -1.271 -4.137
H -0.875 -2.029 -2.579
H -0.191 2.242 1.500
H -0.154 1.596 3.153
H 1.349 1.686 2.203
H -0.102 -1.335 2.771

14
transition state, 169 kJ/mol above the reactant
C -0.382 -1.440 -2.812
S 1.009 -0.423 -2.253
C 0.494 0.125 -0.807
C -0.116 0.633 0.170
N -0.650 0.863 1.274
C -0.010 1.760 2.228
O 0.547 -1.089 1.598
H -1.270 -0.823 -2.910
H -0.100 -1.851 -3.778
H -0.548 -2.239 -2.096
H -0.344 2.777 2.023
H -0.336 1.484 3.225
H 1.075 1.706 2.160
H 0.756 -1.784 2.245

14
product, -178 kJ/mol relative to the reactant
C -0.406 -1.479 -2.382
S 0.888 -0.565 -1.507
C 0.342 -0.731 0.141
C -0.162 0.315 0.770
N -0.745 1.258 1.283
C -0.011 2.331 1.951
O 0.427 -1.957 0.776
H -1.329 -0.905 -2.395
H -0.052 -1.631 -3.400
H -0.567 -2.442 -1.907
H -0.339 3.276 1.527
H -0.278 2.324 3.005
H 1.068 2.229 1.841
H 1.289 -2.327 0.562

Bond lengths, start to saddle to product (Å; atoms in order): N5–O7 1.44, 2.31, 3.46; C3–O7 3.37, 2.69, 1.38